Computed activation energies (gas phase, no zero-point energy; closed-shell steps only)

CC(C)=C(Br)C1=CC(=O)C1
1. C=C(C=C=O)C(Br)=C(C)C; activation energy 29 ± 1 kcal/mol  (ring opening)
2. C=C(C)C(Br)=C1CC(=O)C1; activation energy 39 ± 1 kcal/mol  ([1,5] hydrogen shift)
3. CC1(C)C(Br)=C2CC(=O)C21; activation energy 57 ± 1 kcal/mol  (ring closure (ring of 4))
4. CC(C)=C(Br)C1=CC(O)=C1; activation energy 91 ± 1 kcal/mol  ([1,5] hydrogen shift)

---

C#COC(=O)CC(=O)O
1. C#COC(=C)O.O=C=O; activation energy 35 ± 1 kcal/mol  (loss of carbon dioxide)
2. C=C=O.O=C=CC(=O)O; activation energy 41 ± 1 kcal/mol  (loss of ketene)
3. C#CO/C(O)=C/C(=O)O; activation energy 69 ± 1 kcal/mol  ([1,3] hydrogen shift)
4. C#COC(C)=O.O=C=O; activation energy 73 ± 1 kcal/mol  (loss of carbon dioxide)

---

C[C@H](S)[C@]1(C)CCN1
1. C=C(C)C(C)S.C=N; activation energy 64 ± 2 kcal/mol  (retro-[2+2] cycloaddition)
2. CC1CCN1.CC=S; activation energy 79 ± 1 kcal/mol
3. CC1=NCC1.C[CH-][SH2+]; activation energy 84 ± 1 kcal/mol
4. C.CC1(C=S)CCN1; activation energy 93 ± 2 kcal/mol  (loss of methane)